Calculated reaction energies (gas phase, no zero-point energy; reactants and products apart; closed-shell steps only)

product, reaction energy (kcal/mol)

**C=CCC(=O)CCC(=O)[SiH3]**
C=CCC1(O)CC=C([SiH3])O1	-0.7 ± 0.7
C=C/C=C1\CCC(O)([SiH3])O1	0.3 ± 0.7
C=CCC1=CCC(O)([SiH3])O1	5.6 ± 0.7
CC1CC(=O)CC=C([SiH3])O1	-7.8 ± 0.7
C=CCC1(O)CCC(=[SiH2])O1	20.1 ± 0.7
C[C@@H]1CC(=O)[C@@H]1CC(=O)[SiH3]	0.9 ± 0.7
C=CCC(=O)C/C=C(\O)[SiH3]	2.4 ± 0.7  ([1,3] hydrogen shift)
C=CC/C(O)=C/CC(=O)[SiH3]	8.3 ± 0.7  ([1,3] hydrogen shift)
C#C.C=C(O)CCC(=O)[SiH3]	49.4 ± 0.7  (loss of acetylene)

---

**CS(=O)C(=O)CCC(=O)C(=O)O**
CS(=O)C(=O)C/C=C(\O)C(=O)O	0.8 ± 0.8

---

**C#CC#CC.O=[O+][O-]**
CC#CC1=COOO1	-59.0 ± 0.3  ([3+2] cycloaddition)
C#CC1=C(C)OOO1	-60.0 ± 0.3  ([3+2] cycloaddition)

---

**C#CSC.C=CC(=C)OC**
COC1=CCC(SC)=CC1	-60.7 ± 0.7  ([4+2] cycloaddition)
C=C=C(CC(=C)SC)OC	-20.9 ± 0.7  (addition)

---

**C#CCCl.c1ccoc1**
ClCC1=C[C@@H]2C=C[C@H]1O2	-16.0 ± 0.6  ([4+2] cycloaddition)
ClC=C=CC1C=COC1	-7.2 ± 0.6  (addition)
ClCC#CC1C=CCO1	-3.7 ± 0.6  (addition)
C=C=C[C@@H]1C=CO[C@@H]1Cl	-11.5 ± 0.6
C#C[C@@H](Cl)[C@H]1C=CCO1	-4.5 ± 0.6  (addition)

---

**C/C(F)=C1/C[SiH2]1**
CC#CC[SiH2]F	-54.0 ± 0.4
C=C(F)C(=C)[SiH3]	-13.5 ± 0.4
CC#C[SiH2]CF	-9.0 ± 0.4
C=C=C1C[SiH2]1.F	26.8 ± 0.4  (loss of hydrogen fluoride)

---

**CNCC1=CC(O)CS1**
CNCc1cccs1.O	-6.0 ± 0.6  (loss of water)
C=C(CNC)SCC=O	12.1 ± 0.6
CNCC(=S)/C=C(\C)O	7.5 ± 0.7
CNCC(=S)/C=C\CO	18.9 ± 0.7
CN1C[C@@]12C[C@@H](O)CS2	13.2 ± 0.6
CNC[C@@H]1SC[C@H]2O[C@@H]12	12.8 ± 0.6
C=C(O)CC(=S)CNC	9.8 ± 0.7
CNC/C(=C/C=O)SC	9.8 ± 0.7

---

**C#CS.[SiH4]**
C#CS[SiH3].[H][H]	-9.9 ± 0.3
[SiH3]C[C]S	-4.4 ± 0.3  (addition)
[SiH3]/C=C/S	-47.3 ± 0.3  (addition)
[H][H].[SiH3]C#CS	-5.2 ± 0.3

---

**C=NC(=O)C#CNN**
C#N.NNC=C=C=O	-6.5 ± 0.6  (loss of hydrogen cyanide)
C=NC(O)=C=C=NN	6.9 ± 0.6  ([1,5] hydrogen shift)
C=N.NN=C=C=C=O	14.2 ± 0.6
C=NC(O)=C=C1NN1	26.4 ± 0.6
C=NC([O-])=C=CN=[NH2+]	26.1 ± 0.6  ([1,2] hydrogen shift)

---

**C#CCC(=O)O.[SiH4]**
C#CCC(O)O[SiH3]	-26.4 ± 0.5  (addition)
C#CCC(=O)O[SiH3].[H][H]	-15.2 ± 0.5
C#CCC=O.O[SiH3]	-14.0 ± 0.5
C=C([SiH3])CC(=O)O	-44.7 ± 0.5  (addition)
C#CCC(=O)[SiH3].O	9.7 ± 0.5

---

**C=C(O)O.CNC=C1CC1**
CNC(CC(=O)O)C1CC1	-57.5 ± 0.7  (addition)
C/N=C/C1(C(C)(O)O)CC1	-46.4 ± 0.7  (addition)

---

**O=C(CCC(=O)C1CC1)OC(F)(F)F**
OC1(C2CC2)CC=C(OC(F)(F)F)O1	25.3 ± 1.0
O=C1CCC(O)(OC(F)(F)F)C12CC2	2.5 ± 1.0
O=C(CCOC(F)(F)F)C1CC1.[C-]#[O+]	17.8 ± 1.0  (loss of carbon monoxide)
CCC(=O)OC(F)(F)F.O=C=C1CC1	42.4 ± 1.0